Calculated reaction energies (gas phase, electronic energies; reactants and products apart; closed-shell steps only; ±0.6 kcal/mol)

product, reaction energy (kcal/mol)

CC1(C)NC1(C)ON=O
CC1=NC1(C)C.O=NO	20.8
CC(=N)C(C)(C)ON=O	-15.2
C[C@]1(CN=O)N[C@@]1(C)O	-4.4

N#C[C@@H]1O[C@H]1F.NN1C=C1Cl
NN1C[C@@]1(Cl)N=C=C1O[C@H]1F	-16.1  (addition)
N#CC1C(F)OC2(Cl)[CH-][N+]12N	-37.6

O=CC/N=C(\O)CCO
O=C(CCO)N1CC1O	13.1
C=C(O)NCC=O.C=O	32.6  (loss of formaldehyde)
OCCC1=NCC(O)O1	-10.2
O=C(CCO)N/C=C\O	-8.7
OC/C=C(\O)N1CC1O	32.1
C=C/C(O)=N/CC=O.O	15.4  (loss of water)
O/C=C/N=C(\O)CCO	10.1  ([1,3] hydrogen shift)
O=CCN/C(O)=C\CO	12.2  ([1,3] hydrogen shift)